Easiest reactions found, calculated (gas phase, no zero-point energy; reactants and products apart; closed-shell steps only)

reaction, reaction energy, barrier (kcal/mol)
CC/C(C)=C(\Br)C(S)C#N >> CC[C@H](C)[C@]1(Br)S[C@@H]1C#N  -3.7 ± 0.7  58.3 ± 2.1
CC/C(C)=C(\Br)C(S)C#N >> C#N.C=C(CC)/C(Br)=C/S  21.8 ± 0.7  62.3 ± 0.7
CC/C(C)=C(\Br)C(S)C#N >> CC/C(C)=C(\Br)C=S.[C-]#[NH+]  35.6 ± 0.7  70.7 ± 0.7
CC/C(C)=C(\Br)C(S)C#N >> CC/C(C)=C(\Br)C1(S)C=N1  36.9 ± 0.7  72.6 ± 0.7
CC/C(C)=C(\Br)C(S)C#N >> CCC1=C(Br)C(S)C(=N)C1  -7.0 ± 0.7  89.6 ± 0.7
N=C=C=CN.O=c1nc(Cl)[pH]o1 >> N=C=C(C=[NH2+])C1(Cl)N=C([O-])OP1  -5.8 ± 0.8  5.3 ± 0.8
N=C=C=CN.O=c1nc(Cl)[pH]o1 >> N=C(C#CN)C1(O)N=C(Cl)PO1  -9.3 ± 0.8  37.9 ± 0.9
N=C=C=CN.O=c1nc(Cl)[pH]o1 >> N=C=C=CNC1(O)N=C(Cl)PO1  -4.5 ± 0.8  43.9 ± 0.8
COCC(=[OH+])C=O >> COCC(=O)C=[OH+]  5.8 ± 0.3  10.4 ± 0.3
C=CCC(CC(C)C)OC(C)=O >> C=CC/C=C\C(C)C.CC(=O)O  17.5 ± 0.5  52.4 ± 0.5
C=CCC(CC(C)C)OC(C)=O >> C=C=O.C=CCC(O)CC(C)C  40.4 ± 0.5  76.7 ± 0.5
C=C(C=O)C(C)S >> C=C1[C@@H](C)S[C@H]1O  6.6 ± 0.5  42.6 ± 0.5
C=C(C=O)C(C)S >> C[C@H]1S[C@]1(C)C=O  -5.9 ± 0.5  54.7 ± 0.6
C=C(C=O)C(C)S >> CC(S)C1=COC1  28.1 ± 0.5  57.5 ± 0.5
C=C(C=O)C(C)S >> C=C=CO.CC=S  49.3 ± 0.5  57.8 ± 0.5
C=C(C=O)C(C)S >> C/C=C(\C=O)CS  -0.1 ± 0.5  57.9 ± 2.1
C=C(C=O)C(C)S >> C[C@H]1S[C@@]1(C)C=O  -4.8 ± 0.5  58.1 ± 2.1
CC(=O)OC(CC(N)=O)CC(=O)O >> CC(=O)OC(CC(=N)O)CC(=O)O  12.0 ± 0.9  47.5 ± 0.9
CC(=O)OC(CC(N)=O)CC(=O)O >> CC(=O)OC1C=C(N)OC(O)(O)C1  28.4 ± 0.9  48.6 ± 0.9
CC(=O)OC(CC(N)=O)CC(=O)O >> C[C@]1(O)OC(N)=C[C@H](CC(=O)O)O1  29.4 ± 0.9  51.0 ± 0.9
CC(=O)OC(CC(N)=O)CC(=O)O >> CC(=O)O.NC(=O)C/C=C\C(=O)O  14.1 ± 0.9  53.2 ± 0.9
CC(=O)OC(CC(N)=O)CC(=O)O >> CC(=O)O.NC(=O)C/C=C/C(=O)O  17.0 ± 0.9  67.4 ± 0.9
CC(=O)OC(CC(N)=O)CC(=O)O >> CC(=O)OC(/C=C(\N)O)CC(=O)O  18.7 ± 0.9  68.3 ± 0.9
CC(=O)OC(CC(N)=O)CC(=O)O >> C=C=O.NC(=O)CC(O)CC(=O)O  36.7 ± 0.9  78.6 ± 0.9
CC(=O)OC(CC(N)=O)CC(=O)O >> CC(=O)OC(C)CC(=O)O.N=C=O  15.8 ± 0.9  89.1 ± 0.9